[R]C=CC=C with hydrogen chloride (addition): calculated barriers against R (gas phase, no zero-point energy; relative to separate molecules; lowest routes found; ±2 kJ/mol)

R = 4-aminophenyl: C=C/C=C/c1ccc(N)cc1.Cl → Nc1ccc(C/C=C\CCl)cc1

barrier, kJ/mol
C=C/C=C/P(C)C.Cl → CP(C)C/C=C\CCl: 130
C=C/C=C/c1ccc(N)cc1.Cl → Nc1ccc(C/C=C\CCl)cc1: 144
C=C/C=C/B(O)O.Cl → OB(O)C/C=C\CCl: 135
C=C/C=C/[Si](C)(C)C.Cl → C[Si](C)(C)C/C=C\CCl: 129
C=C/C=C/C1CC1.Cl → ClC/C=C\CC1CC1: 136